Isomers, calculated energies in kcal/mol (electronic energies, gas phase; best shapes found; machine-learned potential, ±0.7 kcal/mol)

C/C(C#N)=C\C(Cl)=C(\C)N < C=C(N)/C(Cl)=C/C(C)C#N < C[C@@H](C#N)[C@@H]1CC(N)=C1Cl < C/C(N)=C(/Cl)[C@@H]1C[C@@H]1C#N < C[C@@H](C#N)[C@@H]1CC(=N)[C@@H]1Cl < C=C([NH3+])/C(Cl)=C/[C-](C)C#N
0.0, 3.7, 5.8, 7.1, 7.2, 50.2